Isomers, calculated energies in kcal/mol (gas phase, no zero-point energy; best shapes found; ±0.6 kcal/mol)

isomer,energy
CC(=O)[Si@]1(C)N=N[C@H]1C,0
C/C=N/N=[Si](\C)C(C)=O,6
CC1=NN2[C@@](C)(O)[Si@]12C,20